Isomers, calculated energies in kcal/mol (gas phase, no zero-point energy; best shapes found; ±0.6 kcal/mol)

isomer,energy
COCCOCC(N)=O,0.0
COCCOCC(=N)O,12.8
COCCO/C=C(\[NH3+])[O-],43.2